Partners for OCCS: lowest computed barriers found (gas phase, no zero-point energy; reactants and products apart; closed-shell steps only; from a machine-learned potential)

formonitrile oxide: OCCS/C=N\O, barrier 18.1 ± 0.5 kcal/mol, ΔE -32.1 ± 0.5 kcal/mol
hydroxyborane: OCCS[BH2-][OH2+], barrier 20.4 ± 0.4 kcal/mol, ΔE -4.2 ± 0.4 kcal/mol
N,N-dimethylvinylamine: CC(OCCS)N(C)C, barrier 34.5 ± 0.6 kcal/mol, ΔE -16.6 ± 0.6 kcal/mol
methyl hydroperoxide: CO.O=[SH]CCO, barrier 36.0 ± 0.5 kcal/mol, ΔE -35.7 ± 0.5 kcal/mol
pyrrole: OCCSC1C=CCN1, barrier 36.8 ± 0.7 kcal/mol, ΔE 4.4 ± 0.6 kcal/mol
methyl vinyl ether: COC(C)SCCO, barrier 39.6 ± 0.6 kcal/mol, ΔE -20.6 ± 0.6 kcal/mol
1-methoxybutadiene: C/C=C/C(OC)SCCO, barrier 42.7 ± 0.7 kcal/mol, ΔE -17.6 ± 0.7 kcal/mol
nitrone: C=NC.O=[SH]CCO, barrier 43.9 ± 0.6 kcal/mol, ΔE -8.7 ± 0.6 kcal/mol
hydrogen cyanide: N=CSCCO, barrier 53.8 ± 0.4 kcal/mol, ΔE -10.1 ± 0.4 kcal/mol
ammonia: NCCO.S, barrier 78.0 ± 0.3 kcal/mol, ΔE 5.5 ± 0.3 kcal/mol
methanethiol: CCO.CSS, barrier 79.1 ± 2.0 kcal/mol, ΔE -4.0 ± 0.4 kcal/mol
dimethylamine: CCO.CNCS, barrier 82.0 ± 0.5 kcal/mol, ΔE -1.9 ± 0.5 kcal/mol